Computed reactions, easiest found (gas phase, no zero-point energy; reactants and products apart; closed-shell steps only)

CC1(C)CP[C@]2(C)O[C@@H]2O1
- CC1=PCC(C)(C)OC1O: ΔE = -56 ± 3 kJ/mol; Ea = 209 ± 3 kJ/mol
- C/C=P/CC(C)(C)OC=O: ΔE = -57 ± 3 kJ/mol; Ea = 241 ± 3 kJ/mol
- C=C1PCC(C)(C)OC1O: ΔE = -39 ± 3 kJ/mol; Ea = 248 ± 3 kJ/mol
- C/C(C=O)=P/CC(C)(C)O: ΔE = -14 ± 3 kJ/mol; Ea = 251 ± 3 kJ/mol
- CC1PCC(C)(C)OC1=O: ΔE = -134 ± 3 kJ/mol; Ea = 251 ± 9 kJ/mol
- C=C(C)CP[C@]1(C)O[C@@H]1O: ΔE = 55 ± 3 kJ/mol; Ea = 269 ± 3 kJ/mol
- CC1(C)C[C@]2(C)PO[C@@H]2O1: ΔE = -91 ± 3 kJ/mol; Ea = 287 ± 3 kJ/mol

CC(=O)CC#N.NSN(F)OO
- CC(=O)CC(=N)NSN(F)OO: ΔE = -47 ± 4 kJ/mol; Ea = 266 ± 4 kJ/mol  (addition)
- CC(=O)C[C]NNSN(F)OO: ΔE = 215 ± 4 kJ/mol; Ea = 292 ± 4 kJ/mol  (addition)

CCCOCC1CS1
- CCCOC/C=C/S: ΔE = 13 ± 2 kJ/mol; Ea = 246 ± 9 kJ/mol
- CCCOC/C=C\S: ΔE = 14 ± 2 kJ/mol; Ea = 249 ± 9 kJ/mol
- CCCO/C=C/CS: ΔE = -1 ± 2 kJ/mol; Ea = 251 ± 2 kJ/mol
- C=C(S)COCCC: ΔE = 6 ± 2 kJ/mol; Ea = 255 ± 9 kJ/mol
- C=C1CS1.CCCO: ΔE = 98 ± 2 kJ/mol; Ea = 322 ± 2 kJ/mol

C=C(CCC)OC#CN
- CCCC1=[O+][C-]=C(N)C1: ΔE = 53 ± 3 kJ/mol; Ea = 155 ± 3 kJ/mol  (ring closure (ring of 5))
- C#CCCC.NC=C=O: ΔE = 15 ± 3 kJ/mol; Ea = 187 ± 3 kJ/mol
- C=C=CCC.NC=C=O: ΔE = 12 ± 3 kJ/mol; Ea = 195 ± 3 kJ/mol
- C=C.C=C(C)OC#CN: ΔE = 106 ± 3 kJ/mol; Ea = 251 ± 3 kJ/mol  (loss of ethylene)
- CCCC1(C)OC1=C=N: ΔE = -15 ± 3 kJ/mol; Ea = 272 ± 3 kJ/mol
- C=C1CC(N)(CC)[C]O1: ΔE = -10 ± 3 kJ/mol; Ea = 386 ± 3 kJ/mol

N1C2=C1SOS2.N=N/C(Br)=C/O
- N=N[C@](Br)(C=O)[C@@]12N[C@@H]1SOS2: ΔE = -310 ± 4 kJ/mol; Ea = 36 ± 4 kJ/mol  (addition)
- N=N[C@](Br)(C=O)[C@]12N[C@H]1SOS2: ΔE = -304 ± 4 kJ/mol; Ea = 41 ± 4 kJ/mol  (addition)

C1SS[C@H]2C[C@@H]12.CN(C#N)PO
- CCC1[C]SSC1.N#CNPO: ΔE = 78 ± 4 kJ/mol; Ea = 355 ± 4 kJ/mol

S=COC1CCCOC(=S)O1
- O=CCCCOC(=O)SC=S: ΔE = -63 ± 3 kJ/mol; Ea = 145 ± 3 kJ/mol
- O=CS.S=C1OC=CCCO1: ΔE = 69 ± 3 kJ/mol; Ea = 201 ± 3 kJ/mol
- OC(=S)OCC/C=C/OC=S: ΔE = 16 ± 3 kJ/mol; Ea = 263 ± 4 kJ/mol
- C=CCC(OC=S)OC(O)=S: ΔE = 6 ± 3 kJ/mol; Ea = 290 ± 3 kJ/mol
- S=CO[C@H]1O[C@]2(S)OCC[C@H]12: ΔE = 21 ± 3 kJ/mol; Ea = 303 ± 3 kJ/mol

CCC(=O)C(NN)ON
- CC/C(O)=C(/NN)ON: ΔE = 36 ± 3 kJ/mol; Ea = 221 ± 3 kJ/mol
- CC/C(O)=C(\NN)ON: ΔE = 46 ± 3 kJ/mol; Ea = 224 ± 3 kJ/mol
- CC[C@]1(O)NN[C@H]1ON: ΔE = 48 ± 3 kJ/mol; Ea = 227 ± 3 kJ/mol
- CCC(=O)C(=O)NN.N: ΔE = -211 ± 3 kJ/mol; Ea = 256 ± 3 kJ/mol  (loss of ammonia)

N/C=C(/CF)C(=O)N1CC1N
- N=C/C(CF)=C(\O)N1CC1N: ΔE = 50 ± 3 kJ/mol; Ea = 52 ± 3 kJ/mol  ([1,5] hydrogen shift)
- N/C=C(/CF)C1=NCC(N)O1: ΔE = -55 ± 3 kJ/mol; Ea = 95 ± 3 kJ/mol  ([1,3] shift of a group)
- N=CCNC(=O)/C(=C\N)CF: ΔE = -51 ± 3 kJ/mol; Ea = 256 ± 3 kJ/mol
- C=C(N)/N=C(O)/C(=C\N)CF: ΔE = -39 ± 3 kJ/mol; Ea = 261 ± 3 kJ/mol

NC1=C(N)OC1.O=C1CC12BO2
- C=C(BO)C(=O)NC1=C(N)OC1: ΔE = -420 ± 4 kJ/mol; Ea = 15 ± 4 kJ/mol
- NC(=O)C(N)COBC1=CC1=O: ΔE = -383 ± 4 kJ/mol; Ea = 63 ± 4 kJ/mol

C=CC(OC)C(=C)C
- C=C(C)/C=C/C.C=O: ΔE = 18 ± 1 kJ/mol; Ea = 198 ± 1 kJ/mol  (loss of formaldehyde)
- C=C1C[C@H](C)[C@@H]1OC: ΔE = 17 ± 1 kJ/mol; Ea = 255 ± 8 kJ/mol
- C=C1CCCC1OC: ΔE = -65 ± 1 kJ/mol; Ea = 284 ± 8 kJ/mol
- CO[C@H]1[C@H]2CC[C@@]12C: ΔE = 45 ± 1 kJ/mol; Ea = 322 ± 9 kJ/mol
- C=C=CC(=C)C.CO: ΔE = 99 ± 1 kJ/mol; Ea = 327 ± 1 kJ/mol  (loss of methanol)

NC1=C(F)SC1.O=C1C(=O)N1O
- N[C@]1(ON2C(=O)C2=O)CS[C@@H]1F: ΔE = -116 ± 4 kJ/mol; Ea = 43 ± 4 kJ/mol  (addition)